Loss of ethane, calculated (gas phase, electronic energies; products apart; closed-shell steps only; machine-learned potential, ±0.03 eV)

reaction energy in eV
CCC(=N)C(C)=C(C)C → CC.CC(C)=C(C)C#N: 0.08
CCOC(CN)OC(C)C → CC.CC(C)OC(=O)CN: -0.65
CC/C=C/O[Si](C)(C)C → CC.C[Si]1(C)CC=CO1: 0.35
CC[Si@@]1(C)COC[C@@H]1N → C=[Si]1COCC1N.CC: 2.36
CCC(CC)C(S)CCO → C/C=C/C(S)CCO.CC: 0.80
CCC/C(P)=C(/C)[SiH3] → C=C(P)C(C)=[SiH2].CC: 1.74